Computed reactions, easiest found (gas phase, electronic energies; reactants and products apart; from a machine-learned potential, ±3 kJ/mol)

N=CCC=C=O.S=C(S)C1N=N1
* NC(CC=C=O)N1N=C1C(=S)S, barrier 201 kJ/mol, reaction energy 0 kJ/mol
* O=C=CC/C=N/SC(S)C1N=N1, barrier 209 kJ/mol, reaction energy -14 kJ/mol

C=C1OCNC1(C)N=N
* CC1=C(C)OCN1.N#N, barrier 56 kJ/mol, reaction energy -217 kJ/mol

CC(=N)N(C)C(O)C=N
* C/N=C(\C)N.N=CC=O, barrier 66 kJ/mol, reaction energy 76 kJ/mol
* C=C1NNCC(O)N1C, barrier 353 kJ/mol, reaction energy 105 kJ/mol